Lowest calculated barriers found (gas phase, electronic energies; relative to separate molecules; products apart, ions in contact; closed-shell steps only; from a machine-learned potential)

product, barrier, reaction energy (kcal/mol)

Start: CC1=CNC(/C=C(/C)N)C1=O
CC(=N)CC1N=CC(C)=C1O	50.9 ± 0.8	2.2 ± 0.8


Start: C=CC1(N)CCCC1
C=[C-]C1([NH3+])CCCC1	71.4 ± 0.6	70.5 ± 0.6
C=CC1=CCCC1.N	73.9 ± 0.6	8.7 ± 0.6
CC1NC12CCCC2	76.8 ± 0.6	7.9 ± 0.6
C=C.N=C1CCCC1	78.2 ± 2.1	17.1 ± 0.6
C=CC(=N)CCCC	94.2 ± 0.6	5.9 ± 0.6
C[C@@H]1[C@H]2CC[C@]1(N)C2	102.7 ± 0.6	7.2 ± 0.6


Start: C/C=C(\F)OCC[SiH3]
C=C[SiH3].CCC(=O)F	35.9 ± 0.6	-8.0 ± 0.6
C/C=C(\F)O[SiH3].C=C	40.0 ± 0.6	-4.3 ± 0.6
C[C@@H]1[SiH2]CCO[C@H]1F	60.6 ± 0.6	-25.9 ± 0.6


Start: N/C(S)=C/CF
C=CC(N)=S.F	22.3 ± 0.4	-4.3 ± 0.4
[NH3+]/C([S-])=C/CF	33.2 ± 0.4	20.8 ± 0.4
NC(=S)CCF	41.9 ± 0.4	-17.1 ± 0.4
C=CC(=[NH2+])S.[F-]	45.9 ± 0.4	42.5 ± 0.5
N=C(S)CCF	58.2 ± 0.4	-5.0 ± 0.4


Start: C=C=C(N)NC1CO1
C=C(CC=O)C(=N)N	31.4 ± 0.6	-52.3 ± 0.6
C=C=C(N)/N=C/CO	34.1 ± 0.6	-14.7 ± 0.6
C=C/C(N)=N/C1CO1	38.8 ± 0.6	-27.5 ± 0.6
C=CC(=N)NC1CO1	45.2 ± 0.6	-23.5 ± 0.6
C=C=C(N)NC(C)=O	62.6 ± 2.1	-41.6 ± 0.6


Start: C/C=C(\OCC)C(Cl)C=N
C=C.CCC(=O)C(Cl)C=N	43.9 ± 0.7	6.2 ± 0.7
CCO[C@@H]1[C@H](Cl)C=N[C@H]1C	91.6 ± 0.7	-14.7 ± 0.7


Start: C=C(CN)CS.CC1N=CCS1
CC1=N[C@@H]([C@](C)(CN)CS)CS1	33.0 ± 0.8	-31.8 ± 0.8
CC1=N[C@@H]([C@@](C)(CN)CS)CS1	35.0 ± 0.8	-32.2 ± 0.8
C[C@@H]1N[C@@H](C/C(=C/N)CS)CS1	36.0 ± 0.8	-21.3 ± 0.8
C[C@@H]1N=C[C@H](C[C@H](CN)CS)S1	78.3 ± 0.8	-22.7 ± 0.8
C[C@@H]1N=C([C@@](C)(CN)CS)CS1	80.4 ± 0.8	-30.2 ± 0.8


Start: CC#CC1NCCO1
CC#C/C=N/CCO	56.3 ± 0.6	1.9 ± 0.6
CC1=C=CNCCO1	57.1 ± 0.6	7.1 ± 0.6
CC=C=CNCC=O	59.6 ± 0.7	-0.4 ± 0.6
C#CC.C1=NCCO1	63.4 ± 0.6	8.2 ± 0.6
C=C=C=COCCN	69.0 ± 0.6	19.5 ± 0.6
C=CNC(O)C#CC	85.7 ± 0.6	3.1 ± 0.6
C/C=C1\C2OCCN12	88.6 ± 0.6	6.2 ± 0.6


Start: CC(C)[C@@H]1N=NCC[C@@H]1C
C=CC.CC1C=NNCC1	58.5 ± 0.8	16.8 ± 0.8
CC(C)[C@@H]1N=[NH+][CH-]C[C@@H]1C	59.0 ± 0.7	10.1 ± 0.7
CC(C)C1=[NH+][N-]CCC1C	62.9 ± 0.7	11.1 ± 0.7
C=CC.C=N/N=C/C(C)C	76.4 ± 2.1	30.1 ± 0.8
C.CC(C)C1C=CCN=N1	92.1 ± 2.1	17.9 ± 0.7


Start: C[C@@H]1S[C@H]2NCN12
C/C=N/CNC=S	26.3 ± 0.5	-30.6 ± 0.5
C=N.CC1N=CS1	50.1 ± 0.5	2.2 ± 0.5


Start: C/C(N)=N/O.OC1=C(N=S)N1
C/C(N)=[N+](/O)S/N=C(/[NH-])[C]O	12.6 ± 2.1	-27.2 ± 2.2


Start: C/C=C(\N)CN=C=CN
C=C(N)[C@@H](C)[C@@H](N)C#N	19.1 ± 0.7	-33.8 ± 0.6
C=C(N)[C@@H](C)[C@H](N)C#N	20.6 ± 0.6	-32.8 ± 0.6
C/C=C(N)/C=N/[C-]=C\[NH3+]	60.6 ± 0.6	46.1 ± 0.6